Computed reactions and their energies (gas phase, no zero-point energy; relative to separate molecules; products apart, ions in contact)

reaction, reaction energy (kcal/mol)
OC(Cl)c1ccc(Cl)cc1>>Cl.O=Cc1ccc(Cl)cc1,6.5 ± 0.7
OC(Cl)c1ccc(Cl)cc1>>O=CC1(Cl)C=CC(Cl)=CC1,26.3 ± 0.7
OC(Cl)c1ccc(Cl)cc1>>ClC1=CC[C@]2(C=C1)O[C@H]2Cl,44.1 ± 0.7
CN(C)C.O=C(F)C[N+](=O)[O-]>>C[N+](C)(C)C1(F)CO1.O=N[O-],39.1 ± 0.8
CN(C)C.O=C(F)C[N+](=O)[O-]>>C=[N+](C)C.O=C(F)CN([O-])O,45.2 ± 2.2
CN(C)C.O=C(F)C[N+](=O)[O-]>>C[N+](C)(C)[O-].O=NCC(=O)F,36.8 ± 0.8